Computed reactions and their energies (electronic energies, gas phase; reactants and products apart; from a machine-learned potential, ±4 kJ/mol)

CC1=NCP1Br.FC1=NOCN1
1. CC1(N2OCN=C2F)NCP1Br; ΔE = -63 kJ/mol
2. CC1(N2CON=C2F)NCP1Br; ΔE = -50 kJ/mol
3. CC1N(N2OCN=C2F)CP1Br; ΔE = -4 kJ/mol

* * *

CC/C(F)=C\Cl.S=C1C=CCO1
1. CC[C@H](F)[C@H](Cl)[C@H]1C=COC1=S; ΔE = -97 kJ/mol
2. CC[C@H](F)[C@H](Cl)[C@@H]1C=COC1=S; ΔE = -95 kJ/mol
3. C/C=C(\F)[C@H](Cl)S[C@H]1C=CCO1; ΔE = -10 kJ/mol
4. CC[C@]1(F)SC2=C[C@@H](CO2)[C@@H]1Cl; ΔE = 73 kJ/mol
5. CC[C@@]1(F)[C@H]2C=C(OC2)S[C@H]1Cl; ΔE = 80 kJ/mol

* * *

CC(C)(CS)C(=O)Cl
1. CC1(C)CSC1=O.Cl; ΔE = 35 kJ/mol
2. C=S.CC(C)=C(O)Cl; ΔE = 192 kJ/mol
3. CC1(C)CSC1(O)Cl; ΔE = 56 kJ/mol
4. CC(C)(C=O)CSCl; ΔE = 62 kJ/mol
5. CC(C)(Cl)C(=O)CS; ΔE = 27 kJ/mol
6. C=S.CC(C)C(=O)Cl; ΔE = 116 kJ/mol
7. CCC(C)(S)C(=O)Cl; ΔE = 8 kJ/mol